Loss of methylamine, calculated (gas phase, electronic energies; products apart; closed-shell steps only; from a machine-learned potential)

reaction energy, barrier in kcal/mol
C=CSC(O)(CN)NC>>C=CSC(=O)CN.CN  6.9 ± 0.6  35.1 ± 0.6
CCC(C)(Cl)/C=N/NC>>CCC(C)(Cl)C#N.CN  -10.3 ± 0.6  60.1 ± 0.6
CNNC(C)N(C)NC>>CN.CNN(C)C(C)=N  -18.5 ± 0.6  74.1 ± 0.6
CSC/C(=C\Br)C(N)CN>>CN.CSC/C(C=N)=C\Br  19.9 ± 0.7  71.2 ± 2.1
C/N=C(/C(C)C)C(C)(N)OC>>C/N=C(\C(C)=O)C(C)C.CN  3.7 ± 0.8  71.9 ± 0.8
C=CCC(CC)NC>>C=C/C=C/CC.CN  14.0 ± 0.6  61.2 ± 0.6